Retro-[2+1] cycloaddition: 4 computed examples (electronic energies, gas phase; products apart; ±0.5 kcal/mol)

reaction energy in kcal/mol
CC1(N=O)N[SiH2]1 → CC#[N+][O-].N=[SiH2]: 20.3
CO[C@@]1(N=O)O[C@H]1N → COC#[N+][O-].NC=O: 3.4
CO[C@@]1(C)C(=O)[C@H]1C → C/C=C(/C)OC.[C-]#[O+]: -22.4
C[C@@]1(F)C(=O)[C@@H]1F → C/C(F)=C\F.[C-]#[O+]: -31.4